Easiest reactions found, calculated (gas phase, no zero-point energy; reactants and products apart; closed-shell steps only; from a machine-learned potential)

C/N=C(/C=O)C(=C=O)CO

| product | barrier (kcal/mol) | reaction energy (kcal/mol) | kind |
|---|---|---|---|
| C=N/C(C=O)=C(\C=O)CO | 27.8 ± 0.7 | 5.8 ± 0.7 | [1,5] hydrogen shift |
| C/N=C(\C#CO)C=O.C=O | 56.9 ± 0.7 | 52.2 ± 0.7 | loss of formaldehyde |
| C/N=C(/C=O)C=C=O.C=O | 68.3 ± 0.7 | 16.1 ± 0.7 | loss of formaldehyde |
| C/N=C1/COC(=O)/C1=C/O | 74.8 ± 0.7 | -21.8 ± 0.7 |  |

C=C1CC=CP1.C=CC(C)SP

| product | barrier (kcal/mol) | reaction energy (kcal/mol) | kind |
|---|---|---|---|
| CC(CCCC1=PC=CC1)SP | 23.0 ± 0.9 | -31.6 ± 0.8 | addition |
| C[C@@H](CC1=PC=CC1)[C@H](C)SP | 23.8 ± 0.9 | -33.4 ± 0.8 | addition |
| C=C1C[C@H]([C@H](C)[C@@H](C)SP)C=P1 | 25.7 ± 0.8 | -27.6 ± 0.8 | addition |
| C=C1CCC(C/C=C(/C)SP)P1 | 36.0 ± 0.8 | -25.4 ± 0.8 | addition |
| C=C1CCC(C/C=C(\C)SP)P1 | 36.9 ± 0.8 | -23.3 ± 0.8 | addition |
| C=C1CC2(CCC(C)SP)C=[PH]12 | 82.7 ± 0.8 | 39.5 ± 0.9 |  |

N/C=C/C(Cl)ON

| product | barrier (kcal/mol) | reaction energy (kcal/mol) | kind |
|---|---|---|---|
| N=O.NC/C=C/Cl | 55.9 ± 0.5 | 35.2 ± 0.5 |  |
| N=O.NC/C=C\Cl | 56.6 ± 0.5 | 35.0 ± 0.5 |  |

CSC1(C)SC=CS1

| product | barrier (kcal/mol) | reaction energy (kcal/mol) | kind |
|---|---|---|---|
| C/[S+]=C(\C)S/C=C\[S-] | 40.4 ± 0.6 | 34.1 ± 0.6 | ring opening |
| C=C1SC=CS1.CS | 52.2 ± 2.1 | 20.9 ± 0.6 | loss of methanethiol |
| CC1(C)SC=CSS1 | 59.1 ± 0.6 | -6.4 ± 0.6 |  |

C=CCC(=O)N(C)CC

| product | barrier (kcal/mol) | reaction energy (kcal/mol) | kind |
|---|---|---|---|
| C=C.C=CC/C(O)=N\C | 62.2 ± 0.7 | 33.8 ± 0.6 | loss of ethylene |
| C=C.C=CC/C(O)=N/C | 69.3 ± 0.6 | 35.2 ± 0.6 | loss of ethylene |
| C=C.C=CCC(=O)NC | 83.6 ± 0.6 | 19.4 ± 0.6 | loss of ethylene |
| C/C=N/C.C=CCC=O | 86.3 ± 0.6 | 33.9 ± 0.6 |  |
| C=CCC.CCN=C=O | 95.3 ± 0.7 | 9.9 ± 0.6 |  |
| CCN(C)C1C=CCO1 | 97.2 ± 2.1 | 19.3 ± 0.6 |  |
| CCN(C)C1=CCCO1 | 97.8 ± 0.7 | 13.0 ± 0.6 |  |

COC(O)OC.O=NC#CO

| product | barrier (kcal/mol) | reaction energy (kcal/mol) | kind |
|---|---|---|---|
| COC(O)OC.O=C=CN=O | 4.9 ± 0.8 | -42.3 ± 0.8 | hydrogen shift, carried by another molecule |

O=C1ONB(CO)O1

| product | barrier (kcal/mol) | reaction energy (kcal/mol) | kind |
|---|---|---|---|
| O=C1ONCB(O)O1 | 51.6 ± 0.6 | -16.0 ± 0.6 |  |
| O=C1ON[B-]2(CO2)[OH+]1 | 59.6 ± 0.6 | 47.4 ± 0.6 |  |
| O=C=O.ONB1CO1 | 69.4 ± 0.6 | 27.4 ± 0.6 | loss of carbon dioxide |
| OC1=[O+][B-]2(CO2)NO1 | 78.5 ± 0.6 | 33.3 ± 0.6 |  |
| O=C1OCB(O)NO1 | 86.7 ± 0.6 | 0.9 ± 0.6 |  |
| O=CB1NOC(=O)O1.[H][H] | 96.3 ± 0.6 | 30.6 ± 0.6 | loss of hydrogen |
| C=O.O=C1OBNO1 | 101.9 ± 0.6 | 23.6 ± 0.6 | loss of formaldehyde |

FC1=CCN1.Oc1nc(O)c(F)o1

| product | barrier (kcal/mol) | reaction energy (kcal/mol) | kind |
|---|---|---|---|
| O=C1N=C(O)O[C@]1(F)[C@]1(F)CCN1 | 12.9 ± 0.9 | -59.1 ± 0.9 | addition |
| OC1=N[C@]2(O)O[C@@]1(F)[C@@]1(F)NC[C@@H]21 | 13.6 ± 0.9 | -45.3 ± 0.9 | [4+2] cycloaddition |
| O=c1oc(F)c(O)n1C1(F)CCN1 | 14.2 ± 0.9 | -39.4 ± 0.9 | addition |
| O=C1N=C(O)O[C@]1(F)[C@@H]1CN[C@H]1F | 27.2 ± 1.0 | -57.9 ± 0.9 | addition |
| OC1=C(F)O[C@H](O)N1[C@H]1CN=C1F | 44.7 ± 2.2 | -6.1 ± 0.9 | addition |